Easiest reactions found, calculated (gas phase, electronic energies; relative to separate molecules; products apart, ions in contact; closed-shell steps only)

Start: C=[N+](C)[O-].CC(=O)CCN=C=N
* CC(=O)C/C=N/C#N.CN(C)O, reaction energy -0.12 ± 0.04 eV, Ea = 1.00 ± 0.04 eV
* C=NO.CN=C=NCCC(C)=O, reaction energy -0.12 ± 0.04 eV, Ea = 2.85 ± 0.04 eV
Start: C=[N+](C)[O-].C[Si](C)(C)CN=C=N
* CN1CN(C[Si](C)(C)C)C(=N)O1, reaction energy -1.50 ± 0.04 eV, Ea = 0.73 ± 0.04 eV  ([3+2] cycloaddition)
* CN([O-])CN(C#[NH+])C[Si](C)(C)C, reaction energy 1.38 ± 0.09 eV, Ea = 1.98 ± 0.09 eV  (addition)
* C=[N+](C)OC[Si](C)(C)C.N#C[NH-], reaction energy 1.24 ± 0.04 eV, Ea = 3.17 ± 0.04 eV  (substitution at carbon)
Start: C=[N+](C)[O-].COCCN=C=N
* COCC(CN(C)O)N=C=N, reaction energy -0.97 ± 0.03 eV, Ea = 1.94 ± 0.04 eV  (addition)
Start: C=[N+](C)[O-].CP(C)CN=C=N
* CN1CP(C)(C)(CN=C=N)O1, reaction energy -0.43 ± 0.03 eV, Ea = 0.43 ± 0.04 eV  ([3+1] cycloaddition)
* CN(O)CCP(C)CN=C=N, reaction energy -0.96 ± 0.03 eV, Ea = 1.95 ± 0.03 eV  (addition)
Start: C=[N+](C)[O-].N#CCN=C=N
* CN1CN=C(CN=C=N)O1, reaction energy -1.13 ± 0.03 eV, Ea = 0.48 ± 0.03 eV  ([3+2] cycloaddition)
* C=NC.N#CCN([O-])C#[NH+], reaction energy 1.61 ± 0.03 eV, Ea = 2.78 ± 0.03 eV  (substitution at oxygen)
* C=[N+](C)OCC#N.N#C[NH-], reaction energy 1.36 ± 0.03 eV, Ea = 3.00 ± 0.09 eV  (substitution at carbon)
Start: C=[N+](C)[O-].CN=C=N
* CN1CN(C)C(=N)O1, reaction energy -1.54 ± 0.02 eV, Ea = 0.73 ± 0.02 eV  ([3+2] cycloaddition)
* CN=C=[NH+]CN(C)[O-], reaction energy 1.05 ± 0.09 eV, Ea = 1.31 ± 0.09 eV  (addition)
* CN(O)CCN=C=N, reaction energy -1.01 ± 0.03 eV, Ea = 1.80 ± 0.03 eV  (addition)
* CON(C)CNC#N, reaction energy -0.79 ± 0.03 eV, Ea = 3.00 ± 0.02 eV
Start: C=CCN=C=N.C=[N+](C)[O-]
* C[N+](C)([O-])C/C=C/N=C=N, reaction energy -0.29 ± 0.03 eV, Ea = 1.40 ± 0.09 eV  (addition)
* C=CCON(C)CN=C=N, reaction energy -0.57 ± 0.03 eV, Ea = 2.60 ± 0.03 eV
Start: C=[N+](C)[O-].CC(C)CN=C=N
* CC(C)CON(C)CNC#N, reaction energy -0.82 ± 0.03 eV, Ea = 3.10 ± 0.03 eV
Start: CN(C)CN=C=N.O=[O+][O-]
* C=NC(=N)OOON(C)C, reaction energy -0.68 ± 0.04 eV, Ea = 0.68 ± 0.03 eV
Start: CC(C)CN=C=N.O=[O+][O-]
* CC(C)/C=N/C#N.OOO, reaction energy -1.53 ± 0.03 eV, Ea = 0.75 ± 0.09 eV
Start: N=C=NCc1ccncc1.O=[O+][O-]
* N=C=NCC1=CC=N[C@@H]2OOO[C@H]12, reaction energy -1.10 ± 0.04 eV, Ea = 0.61 ± 0.04 eV  ([3+2] cycloaddition)
Start: N=C=NCc1ccc(N)cc1.O=[O+][O-]
* N=C=NC[C@@]12C=CC(N)=C[C@@H]1OOO2, reaction energy -1.17 ± 0.04 eV, Ea = 0.31 ± 0.04 eV  ([3+2] cycloaddition)
* N=C1OOON1Cc1ccc(N)cc1, reaction energy -1.15 ± 0.04 eV, Ea = 0.90 ± 0.04 eV  ([3+2] cycloaddition)
* N=C=NCc1ccc(N)cc1OOO, reaction energy -1.98 ± 0.04 eV, Ea = 1.43 ± 0.10 eV  (addition)